[1,3] hydrogen shift, calculated (electronic energies, gas phase; closed-shell steps only; machine-learned potential)

barrier, reaction energy in eV
O=S(=O)(Cl)CCF → O=S(O)(Cl)=CCF: 2.81 ± 0.02, 1.82 ± 0.02
C=C1CC=CC1F → CC1=C(F)C=CC1: 4.42 ± 0.09, -0.26 ± 0.02
C=C(O)C(F)([SiH3])[SiH3] → CC(=O)C(F)([SiH3])[SiH3]: 2.35 ± 0.02, -0.61 ± 0.02
CC(OS(C)(=O)=O)C1CC1 → C=S(=O)(O)OC(C)C1CC1: 2.95 ± 0.03, 2.11 ± 0.03
C=CC1=C(O)NOC1 → C=CC1=C([O-])[NH2+]OC1: 2.03 ± 0.02, 0.50 ± 0.02
Nc1cc(=O)o[nH]1 → NC1=C=C(O)ON1: 3.48 ± 0.02, 2.18 ± 0.02
CS(=O)(=O)C(CO)CO → C=S(=O)(O)C(CO)CO: 2.77 ± 0.03, 2.04 ± 0.03
C=C1OC(Cl)N=C1C → C=C1NC(Cl)OC1=C: 3.37 ± 0.02, 0.40 ± 0.02
O=[N+]([O-])C(CO)CCCl → [O-]/[N+](O)=C(\CO)CCCl: 3.03 ± 0.03, 0.47 ± 0.03
CC(=O)OC(CO)COC(F)(F)F → C=C(O)OC(CO)COC(F)(F)F: 3.34 ± 0.04, 1.22 ± 0.04
C=C(C)N(C)C(C)C → [CH-]=C(C)[NH+](C)C(C)C: 3.03 ± 0.02, 2.79 ± 0.02
CC(CO)C(N)=O → CC(CO)C(=N)O: 2.09 ± 0.02, 0.61 ± 0.02
CC(=O)OCC(Cl)CO → C=C(O)OCC(Cl)CO: 3.20 ± 0.03, 1.24 ± 0.03
CC1=CCC(BN)C1=O → CC1=CCC(BN)=C1O: 2.91 ± 0.03, 0.32 ± 0.03
CC(C)OC(=S)C1CC=CC1 → CC(C)OC(S)=C1CC=CC1: 2.68 ± 0.03, 0.60 ± 0.03